Calculated reactions and barriers (gas phase, no zero-point energy; products apart; closed-shell steps only)

reactant: C1CC1C[S:1][CH2:2][SH:3]
product: C1CC1C[SH:1].[CH2:2]=[S:3]
bonds: broken S1-C2, S3-H4; formed S1-H4
barrier: 42 ± 1 kcal/mol
reaction energy: +26 ± 1 kcal/mol

reactant: C1[CH:2]([CH2:1]SC[SH:4])[CH2:3]1
product: C(/[CH:2]=[CH:1]/SC[SH:4])[CH3:3]
bonds: broken C1-H5, C2-C3, S4-H6; formed C3-H6, S4-H5
barrier: 63 ± 1 kcal/mol
reaction energy: -7 ± 1 kcal/mol

reactant: SCSC[CH:1]1[CH2:2][CH2:3]1
product: SCSC[CH2:1][CH:2]=[CH2:3]
bonds: broken C1-C3, C2-H4; formed C1-H4
barrier: 72 ± 2 kcal/mol
reaction energy: -4 ± 1 kcal/mol

reactant: C1CC1CS[CH2:1][SH:2]
product: C1CC1CS[CH:1]=[S:2].[H:3][H:4]
bonds: broken C1-H3, S2-H4; formed H3-H4
barrier: 86 ± 1 kcal/mol
reaction energy: +29 ± 1 kcal/mol

reactant: C=N[S:1][C:2](C)(OC)[CH3:3]
product: C=N[SH:1].CO[C:2](C)=[CH2:3]
bonds: broken S1-C2, C3-H4; formed S1-H4
barrier: 53 ± 1 kcal/mol
reaction energy: +22 ± 1 kcal/mol

reactant: CO[C:3](C)([S:2]N=[CH2:1])[CH3:4]
product: CO[C:3](C)=[CH2:4].N([CH3:1])=[S:2]
bonds: broken S2-C3, C4-H5; formed C1-H5
barrier: 56 ± 1 kcal/mol
reaction energy: +36 ± 2 kcal/mol

reactant: C=NS[C:1](C)([CH3:2])[O:3]C
product: C=NS[C:1](C)=[CH2:2].C[OH:3]
bonds: broken C1-O3, C2-H4; formed O3-H4
barrier: 68 ± 1 kcal/mol
reaction energy: +19 ± 1 kcal/mol

reactant: C=N[S:1][C:2](C)(C)[O:3][CH3:4]
product: C=N[S:1][CH3:4].C[C:2](C)=[O:3]
bonds: broken S1-C2, O3-C4; formed S1-C4
barrier: 77 ± 1 kcal/mol
reaction energy: -1 ± 1 kcal/mol

reactant: C=NS[C:1](C)(C)[O:2][CH3:3]
product: C=NS[CH:1](C)C.[O:2]=[CH2:3]
bonds: broken C1-O2, C3-H4; formed C1-H4
barrier: 83 ± 2 kcal/mol
reaction energy: +12 ± 1 kcal/mol

reactant: CS[CH2:1][CH:2]1C[O:3]1
product: CS/[CH:1]=[CH:2]/C[OH:3]
bonds: broken C1-H4, C2-O3; formed O3-H4
barrier: 62 ± 1 kcal/mol
reaction energy: -12 ± 1 kcal/mol

reactant: CSC[CH:1]1[CH2:2][O:3]1
product: CSC[CH2:1][CH:2]=[O:3]
bonds: broken C1-O3, C2-H4; formed C1-H4
barrier: 62 ± 2 kcal/mol
reaction energy: -21 ± 1 kcal/mol

reactant: CSC[CH:1]1[CH2:2][O:3]1
product: CSC[C:1]([CH3:2])=[O:3]
bonds: broken C1-H4, C2-O3; formed C2-H4
barrier: 63 ± 2 kcal/mol
reaction energy: -29 ± 1 kcal/mol

reactant: C1[CH:3]([CH2:1]S[CH3:2])[O:4]1
product: C([CH2:3]/[CH:1]=[S+]\[CH2-:2])[OH:4]
bonds: broken C1-H5, C2-H6, C3-O4; formed C3-H5, O4-H6
barrier: 73 ± 1 kcal/mol
reaction energy: +21 ± 1 kcal/mol